Computed reactions, easiest found (electronic energies, gas phase; relative to separate molecules; products apart, ions in contact; closed-shell steps only)

CC1=NS1
- CN=C=S: ΔE -134 ± 1 kJ/mol, barrier 153 ± 9 kJ/mol
- CSC#N: ΔE -121 ± 1 kJ/mol, barrier 164 ± 8 kJ/mol

CC(S)(Cl)CS.Cc1csc(=O)[nH]1
- CC(=S)CS.Cc1csc(O)[nH+]1.[Cl-]: ΔE 24 ± 4 kJ/mol, barrier 46 ± 4 kJ/mol
- CC1=CS[C@@](O)(SC[C@](C)(S)Cl)N1: ΔE 59 ± 4 kJ/mol, barrier 144 ± 4 kJ/mol
- C[C@](Cl)(CS)S[C@]1(C)CSC(=O)N1: ΔE -36 ± 4 kJ/mol, barrier 165 ± 4 kJ/mol

CC1=NCCCC1C=O
- C=C=NCCC/C=C/O: ΔE 152 ± 3 kJ/mol, barrier 254 ± 3 kJ/mol
- C=O.CC1=CCCC=N1: ΔE 118 ± 3 kJ/mol, barrier 255 ± 3 kJ/mol
- C=C.C=N/C(C)=C/C=O: ΔE 187 ± 3 kJ/mol, barrier 263 ± 3 kJ/mol
- C[C@@]12N=CCC[C@@H]1CO2: ΔE 64 ± 3 kJ/mol, barrier 270 ± 3 kJ/mol
- C=CC/N=C(C)\C=C/O: ΔE 116 ± 3 kJ/mol, barrier 272 ± 3 kJ/mol
- CC1=NCCC/C1=C/O: ΔE 18 ± 3 kJ/mol, barrier 276 ± 3 kJ/mol
- C=O.CC1=NCCC=C1: ΔE 113 ± 3 kJ/mol, barrier 305 ± 3 kJ/mol

OCC1CN1c1cccs1
- O/C=C\C/N=C1\CC=CS1: ΔE -9 ± 3 kJ/mol, barrier 165 ± 3 kJ/mol
- C=C(CO)/N=C1\CC=CS1: ΔE -16 ± 3 kJ/mol, barrier 241 ± 3 kJ/mol
- OCC/C=N/c1cccs1: ΔE -78 ± 3 kJ/mol, barrier 246 ± 9 kJ/mol
- C1=CS[C@@]2(C1)OC[C@@H]1CN12: ΔE 15 ± 3 kJ/mol, barrier 250 ± 3 kJ/mol
- OC/C=C/N=C1\CC=CS1: ΔE -12 ± 3 kJ/mol, barrier 272 ± 9 kJ/mol
- O[C@@H]1[C@@H]2CN2[C@]12C=CCS2: ΔE 92 ± 3 kJ/mol, barrier 338 ± 3 kJ/mol
- C=O.c1csc(N2CC2)c1: ΔE 101 ± 3 kJ/mol, barrier 372 ± 3 kJ/mol

COC(=O)N1CC1Br
- COC(=O)/N=C/CBr: ΔE -65 ± 2 kJ/mol, barrier 208 ± 2 kJ/mol
- COC1=NCC(Br)O1: ΔE -48 ± 2 kJ/mol, barrier 210 ± 2 kJ/mol
- CO/C(O)=N/C=C/Br: ΔE -3 ± 2 kJ/mol, barrier 235 ± 9 kJ/mol
- COC(=O)/N=C(/C)Br: ΔE -95 ± 2 kJ/mol, barrier 248 ± 9 kJ/mol
- COCC(Br)N=C=O: ΔE -43 ± 2 kJ/mol, barrier 248 ± 2 kJ/mol
- COC(Br)CN=C=O: ΔE -67 ± 2 kJ/mol, barrier 249 ± 2 kJ/mol

C/C=C\C1=C(C)NC(N)NO1
- C=C1NC(N)NO/C1=C/CC: ΔE 19 ± 3 kJ/mol, barrier 173 ± 3 kJ/mol
- C/C=C\C1=C(C)[N-]C([NH3+])NO1: ΔE 187 ± 3 kJ/mol, barrier 224 ± 3 kJ/mol
- C/C=C\C(ONC=N)=C(/C)N: ΔE 26 ± 3 kJ/mol, barrier 240 ± 3 kJ/mol
- C/C=C\C(ON)=C(/C)NC=N: ΔE 47 ± 3 kJ/mol, barrier 270 ± 3 kJ/mol

CS(=O)N1CC1c1ccc(N)cc1
- [CH2-][S+](O)N1CC1c1ccc(N)cc1: ΔE 156 ± 4 kJ/mol, barrier 225 ± 4 kJ/mol
- CS(=O)N1CC1C1=CCC(=N)C=C1: ΔE 116 ± 4 kJ/mol, barrier 341 ± 4 kJ/mol
- [CH2-][S+]1OC2C=C(N)C=CC2C2CN21: ΔE 274 ± 4 kJ/mol, barrier 418 ± 4 kJ/mol

CC(C)=C1CC(C)O1
- C=C=C(C)C.CC=O: ΔE 97 ± 1 kJ/mol, barrier 312 ± 2 kJ/mol

C=C(Br)C(N)(C=O)CC
- C=C(Br)C(O)C(=N)CC: ΔE 4 ± 3 kJ/mol, barrier 163 ± 3 kJ/mol
- C/C(Br)=C(/N)C=O.C=C: ΔE 65 ± 3 kJ/mol, barrier 227 ± 3 kJ/mol
- CC/C(N)=C(/Br)CC=O: ΔE -29 ± 3 kJ/mol, barrier 255 ± 3 kJ/mol
- CC[C@@]1(N)[C@@H]2OC[C@@]21Br: ΔE 139 ± 3 kJ/mol, barrier 280 ± 9 kJ/mol
- C=C(Br)C(=N)CC.[C-]#[O+].[H][H]: ΔE 116 ± 3 kJ/mol, barrier 284 ± 3 kJ/mol
- C=C(Br)/C(N)=C\C.C=O: ΔE 111 ± 3 kJ/mol, barrier 299 ± 3 kJ/mol
- C=C(Br)C([NH3+])(C=O)[CH-]C: ΔE 289 ± 3 kJ/mol, barrier 307 ± 3 kJ/mol
- C=C(Br)C(=N)C=O.CC: ΔE 72 ± 3 kJ/mol, barrier 457 ± 3 kJ/mol

C[BH-]1[NH2+]CC1C=O
- CB1NCC1CO: ΔE -35 ± 2 kJ/mol, barrier 183 ± 2 kJ/mol
- C[BH2-][NH2+]CC=C=O: ΔE 85 ± 2 kJ/mol, barrier 197 ± 2 kJ/mol
- C[BH-]1[NH2+]C/C1=C/O: ΔE 69 ± 2 kJ/mol, barrier 304 ± 2 kJ/mol

C[C@@H](O)[C@@H](BN)ON
- CC(O)C=O.NBN: ΔE -228 ± 2 kJ/mol, barrier 153 ± 2 kJ/mol
- C/C=C\ON.NBO: ΔE -63 ± 2 kJ/mol, barrier 164 ± 3 kJ/mol
- CC=O.NBCON: ΔE 62 ± 2 kJ/mol, barrier 367 ± 2 kJ/mol

C=C/C=C1/CN(C)OCS1
- CN1CC2(C=CC2)SCO1: ΔE 47 ± 3 kJ/mol, barrier 231 ± 3 kJ/mol
- C=C/C=C(/CNC)SC=O: ΔE -132 ± 3 kJ/mol, barrier 237 ± 9 kJ/mol
- C=CCC(=C)SCON=C: ΔE 53 ± 3 kJ/mol, barrier 246 ± 3 kJ/mol
- C=C/C=C(/CN=C)SCO: ΔE -95 ± 3 kJ/mol, barrier 264 ± 3 kJ/mol
- C=C/C=C(/C=N\C)SCO: ΔE -85 ± 3 kJ/mol, barrier 270 ± 9 kJ/mol
- C/C=C\[C@@]12CN(C)O[C@@H]1S2: ΔE 13 ± 3 kJ/mol, barrier 300 ± 3 kJ/mol
- C=C/C=C([S-])/C=[NH+]/C.C=O: ΔE -18 ± 3 kJ/mol, barrier 301 ± 3 kJ/mol
- C/C=C/C1=CN(C)OCS1: ΔE -7 ± 3 kJ/mol, barrier 365 ± 3 kJ/mol